Lowest calculated barriers found (gas phase, no zero-point energy; products apart; ±0.6 kcal/mol)

COC(CCl)=C1CC1
→ C=[O+][C-](CCl)C1CC1: ΔE = +34 kcal/mol, Ea = 53 kcal/mol  ([1,4] hydrogen shift)
→ C=C(OC)C1=CC1.Cl: ΔE = +31 kcal/mol, Ea = 54 kcal/mol  (loss of hydrogen chloride)
→ C=C(CCl)C(=C)OC: ΔE = -20 kcal/mol, Ea = 62 kcal/mol
→ COCCC#CCCl: ΔE = +1 kcal/mol, Ea = 73 kcal/mol